Loss of hydrogen chloride, calculated (gas phase, electronic energies; products apart; closed-shell steps only)

(barrier, reaction energy; kcal/mol)
- CSNP(Cl)C1CCOC1 → CSN/P=C1\CCOC1.Cl: 56.3 ± 0.7, +42.2 ± 0.7
- CC(Cl)C1=C(CO)C1 → C/C=C1C=C\1CO.Cl: 51.5 ± 0.6, +24.2 ± 0.6
- CCS/C(CC)=C(/C)Cl → C=C=C(CC)SCC.Cl: 68.9 ± 0.6, +29.2 ± 0.6
- C=C=C=C1[C@@H](C)[C@@H]1CCl → C=C=C=C1C(=C)C1C.Cl: 70.2 ± 0.7, +26.3 ± 0.6
- CCOC(Cl)(Br)PCl → CCO/C(Br)=P/Cl.Cl: 40.7 ± 0.6, +12.7 ± 0.6
- NN(Cl)C(=O)O → Cl.N=NC(=O)O: 25.0 ± 0.5, -3.0 ± 0.4
- C[C@@H]1[C@@H](Cl)C[C@]1(C)F → CC1=CCC1(C)F.Cl: 60.3 ± 0.6, +22.1 ± 0.6
- C[C@@H](Cl)[C@H](O)CF → CC(C=O)CF.Cl: 62.0 ± 0.5, +11.3 ± 0.5
- C=C(Cl)C=O → C#CC=O.Cl: 79.8 ± 0.4, +35.0 ± 0.3
- C=C[C@@]1(Cl)CN[C@@H](N)C1 → C=CC1=CC(N)NC1.Cl: 50.8 ± 0.7, +14.4 ± 0.6
- CSNP(Cl)C1CCOC1 → CS/N=P/C1CCOC1.Cl: 47.3 ± 0.8, +40.4 ± 0.7
- O[C@H](Cl)C[C@@H](O)Cl → Cl.O=CCC(O)Cl: 36.7 ± 0.5, +11.0 ± 0.5
- C[C@@]1(F)C[C@@]1(CO)C(=O)Cl → C[C@@]1(F)C[C@]12COC2=O.Cl: 35.2 ± 0.7, +13.3 ± 0.7